Calculated reactions, lowest barriers found (electronic energies, gas phase; relative to separate molecules; products apart, ions in contact)

Start: NC1NCC=C1SC=S

| product | barrier (kcal/mol) | reaction energy (kcal/mol) |
|---|---|---|
| N[C@H]1NC[C@@H](C=S)C1=S | 49 ± 1 | 1 ± 1 |
| N.S=CSC1=CCN=C1 | 55 ± 1 | 5 ± 1 |
| NC1=[NH+]CC=C1.S=C[S-] | 64 ± 1 | -5 ± 1 |
| S=CS[C@]12CCN[C@H]1N2 | 75 ± 1 | 12 ± 1 |
| C=S.NC1NC=CC1=S | 76 ± 1 | 14 ± 1 |
| N=C/C(=C\CN)SC=S | 76 ± 1 | 11 ± 1 |

Start: C=C=CC(=S)Br.COC1(Cl)CS1

| product | barrier (kcal/mol) | reaction energy (kcal/mol) |
|---|---|---|
| C=C(/C=C(\S)Br)[C@H]1S[C@]1(Cl)OC | 41 ± 1 | -30 ± 1 |
| C=C/C=C(/Br)S[C@H]1S[C@@]1(Cl)OC | 43 ± 2 | -29 ± 1 |

Start: O=CC1=C(NO)C1

| product | barrier (kcal/mol) | reaction energy (kcal/mol) |
|---|---|---|
| C=C(C=C=O)NO | 36 ± 1 | -32 ± 1 |